Computed reactions, easiest found (gas phase, no zero-point energy; reactants and products apart; closed-shell steps only)

From CC(C)=CN(C=O)CCN

| product | barrier (kJ/mol) | reaction energy (kJ/mol) |
|---|---|---|
| CC(C)=CN1CCNC1O | 211 ± 3 | +40 ± 3 |
| CC(C)C1NCCN1C=O | 280 ± 3 | -42 ± 3 |
| C=CN(C=O)C=C(C)C.N | 290 ± 3 | +49 ± 3 |


From C/C=C(\F)Cl.O=CCC1C=C1

| product | barrier (kJ/mol) | reaction energy (kJ/mol) |
|---|---|---|
| C=C[C@@](F)(Cl)[C@H]1C[C@@H]1CC=O | 113 ± 3 | -225 ± 3 |


From CC1=C[C@@H](N)N(C)O[C@H]1C

| product | barrier (kJ/mol) | reaction energy (kJ/mol) |
|---|---|---|
| CC1=CC(N)[NH+](C)O[C-]1C | 261 ± 3 | +233 ± 3 |
| C=N[C@H](N)/C=C(/C)[C@H](C)O | 265 ± 3 | -74 ± 3 |
| CC1=[C-][C@@H]([NH3+])N(C)O[C@H]1C | 311 ± 3 | +302 ± 3 |
| C[C@@H]1[C@H]2N[C@H]2N(C)O[C@H]1C | 356 ± 3 | +65 ± 3 |


From NC#C/C=C1\NO1

| product | barrier (kJ/mol) | reaction energy (kJ/mol) |
|---|---|---|
| N=C1OC1C#CN | 46 ± 9 | -156 ± 2 |
| NC#C[C@@H]1[C@H]2ON12 | 280 ± 2 | +62 ± 2 |